[1,2] shift of a group, calculated barrier and reaction energy (gas phase, electronic energies; closed-shell steps only)

(barrier, reaction energy; kcal/mol)
C[C@H]1C2=C(Cl)[C@H]1CO2 → C[C@@H]1[C@@H]2CO[C][C@@]21Cl: 4.4 ± 2.1, -52.1 ± 2.1
F[C@H]1CS[C@H]1Cl → FC1[CH-][S+](Cl)C1: 50.5 ± 0.4, 30.4 ± 0.4
CCC(=O)C#CSC → CCC([C]SC)=C=O: 62.9 ± 0.6, 23.9 ± 0.6
CCC(C)(N)C(=O)SNP → CCC(C)(N)C(=O)S[PH2]=N: 63.3 ± 2.1, -1.1 ± 0.7
C=C=C1S/C1=C\C → C=C1[C]S/C1=C\C: 64.0 ± 0.5, 16.6 ± 0.5
COC(=N)C1(C)CCC1=N → COC(=N)C1(C)[C]NCC1: 69.4 ± 2.1, 19.4 ± 0.7
O=[N+]([O-])c1cnc[nH]1 → O=NOc1cnc[nH]1: 77.0 ± 0.6, 4.8 ± 0.6